Calculated start, saddle point and product (electronic energies, gas phase; ±0.6 kcal/mol)

O=C(CCO)CB(O)O → C=C(O)CB(O)O.C=O (loss of formaldehyde)

18
reactant, positions in Å
C -0.730 1.067 -2.265
O -0.353 2.341 -1.786
C -0.270 -0.051 -1.349
C -0.862 0.045 0.038
O -1.565 0.985 0.362
C -0.520 -1.040 1.020
B 0.847 -0.779 1.770
O 1.799 -0.037 1.136
O 0.996 -1.333 3.006
H -0.266 0.954 -3.243
H -1.815 1.008 -2.401
H -0.819 2.445 -0.950
H -0.529 -1.027 -1.769
H 0.817 -0.035 -1.237
H -1.318 -1.113 1.756
H -0.435 -2.001 0.507
H 2.609 0.115 1.626
H 1.843 -1.180 3.425

18
transition state, 42 kcal/mol above the reactant
C -1.167 1.009 -2.301
O -1.468 2.164 -1.867
C 0.469 0.436 -1.288
C -0.159 0.521 -0.058
O -0.617 1.672 0.354
C -0.484 -0.667 0.776
B 0.666 -1.092 1.775
O 1.842 -0.406 1.753
O 0.399 -2.153 2.588
H -0.621 0.918 -3.244
H -1.832 0.161 -2.096
H -0.967 2.154 -0.512
H 0.814 -0.534 -1.620
H 1.012 1.298 -1.645
H -1.393 -0.475 1.346
H -0.679 -1.527 0.131
H 2.506 -0.701 2.377
H 1.107 -2.410 3.179

18
product, 27 kcal/mol relative to the reactant
C -2.003 1.977 -2.352
O -1.163 2.741 -1.935
C 0.838 -0.069 -1.513
C 0.181 -0.097 -0.349
O -0.466 0.980 0.180
C 0.049 -1.284 0.542
B 0.709 -1.090 1.962
O 1.874 -0.388 2.052
O 0.092 -1.685 3.028
H -2.672 2.267 -3.172
H -2.122 0.972 -1.925
H -0.415 1.722 -0.440
H 1.321 -0.961 -1.878
H 0.925 0.839 -2.092
H -1.008 -1.522 0.676
H 0.514 -2.147 0.061
H 2.233 -0.304 2.936
H 0.543 -1.585 3.867

Bond lengths, start to saddle to product (Å; atoms in order): C1–C3 1.52, 2.01, 3.60; O2–H12 0.96, 1.44, 1.96; O5–H12 2.10, 1.05, 0.97